Computed barriers and reaction energies (electronic energies, gas phase; products apart)

reactant: C(=N/[OH:1])/c1ccnc[cH:2]1
product: C1=C/C(=C/N=[O:1])[CH2:2]C=N1
bonds: broken O1-H3; formed C2-H3
reaction energy: 39 ± 2 kcal/mol
barrier: 50 ± 1 kcal/mol

reactant: C(/c1ccncc1)=[N:1]/[OH:2]
product: C(/c1ccncc1)=[NH+:1]/[O-:2]
bonds: broken O2-H3; formed N1-H3
reaction energy: 7 ± 1 kcal/mol
barrier: 55 ± 1 kcal/mol

reactant: C(=N/[OH:1])/[c:2]1ccncc1
product: C1=C[CH:2](C=[N+]=[O:1])C=C[N-]1
bonds: broken O1-H3; formed C2-H3
reaction energy: 60 ± 2 kcal/mol
barrier: 62 ± 1 kcal/mol

reactant: O/[N:2]=[CH:1]\c1ccncc1
product: O[NH:2][C:1]c1ccncc1
bonds: broken C1-H3; formed N2-H3
reaction energy: 38 ± 1 kcal/mol
barrier: 78 ± 1 kcal/mol

reactant: C(=N/[OH:1])/[c:2]1ccnc[cH:3]1
product: C1=C[C:2]2(C=N[O:1]2)[CH2:3]C=N1
bonds: broken O1-H4; formed O1-C2, C3-H4
reaction energy: 44 ± 1 kcal/mol
barrier: 83 ± 1 kcal/mol

reactant: CON1C[SiH2][N:1]=C1[OH:2]
product: CON1C[SiH2][NH:1]C1=[O:2]
bonds: broken O2-H3; formed N1-H3
reaction energy: -16 ± 1 kcal/mol
barrier: 35 ± 1 kcal/mol

reactant: CO[N:1]1C[SiH2]N=[C:2]1[OH:3]
product: CO[NH:1]C[SiH2]N=[C:2]=[O:3]
bonds: broken N1-C2, O3-H4; formed N1-H4
reaction energy: -11 ± 1 kcal/mol
barrier: 45 ± 1 kcal/mol

reactant: OC1=[N:4][SiH2]C[N:3]1[O:2][CH3:1]
product: OC1=[N:3]C[SiH2][NH:4]1.[CH2:1]=[O:2]
bonds: broken C1-H5, O2-N3; formed N4-H5
reaction energy: -24 ± 1 kcal/mol
barrier: 48 ± 1 kcal/mol

reactant: C[O:1][N:2]1C(O)=N[SiH2][CH2:3]1
product: C[OH:1].OC1=N[SiH2][CH:3]=[N:2]1
bonds: broken O1-N2, C3-H4; formed O1-H4
reaction energy: -13 ± 1 kcal/mol
barrier: 55 ± 1 kcal/mol